Lowest calculated barriers found (gas phase, electronic energies; reactants and products apart; closed-shell steps only)

From C=CN1CNCOC1(C)O

| product | reaction energy (kJ/mol) | barrier (kJ/mol) |
|---|---|---|
| C=CNCNCOC(C)=O | -28 ± 3 | 167 ± 3 |
| C/C=N\CNCOC(C)=O | -35 ± 3 | 181 ± 3 |
| C=CN(CNCO)C(C)=O | -25 ± 3 | 197 ± 3 |
| C=CN(CN=C)C(C)(O)O | 48 ± 3 | 220 ± 3 |
| C=NCOC(C)(O)/N=C/C | 42 ± 3 | 230 ± 3 |
| C=CNC(C)(O)OCN=C | 54 ± 3 | 275 ± 3 |

* * *

From C=C(C1=CCC1)C(N)CN

| product | reaction energy (kJ/mol) | barrier (kJ/mol) |
|---|---|---|
| C=CC(=C)C(=C)C(N)CN | -20 ± 3 | 166 ± 3 |
| C=C1[C@H](N)CN[C@@H]2CC[C@@H]12 | -30 ± 3 | 258 ± 3 |
| C=C(CN)C1=CCC1.C=N | 98 ± 3 | 446 ± 3 |
| CC1=C2CC[C@@H]2N[C@H]1CN | -15 ± 3 | 460 ± 9 |

* * *

From CC/C(O)=N\O

| product | reaction energy (kJ/mol) | barrier (kJ/mol) |
|---|---|---|
| CCC(=O)NO | -24 ± 2 | 165 ± 2 |
| CC/C(O)=[NH+]\[O-] | 81 ± 2 | 244 ± 2 |
| CC1N=C1O.O | 50 ± 2 | 299 ± 2 |
| C/C=C(/O)N=O.[H][H] | 204 ± 2 | 341 ± 2 |
| C.C=C(O)N=O | 144 ± 2 | 350 ± 2 |
| CCC(O)N=O | 83 ± 2 | 353 ± 2 |
| CC=C=NO.O | 156 ± 2 | 387 ± 2 |

* * *

From C=C1C(=O)C1=O.CC(F)C(Cl)Cl

| product | reaction energy (kJ/mol) | barrier (kJ/mol) |
|---|---|---|
| O=C1C(O)=C1CCC(F)C(Cl)Cl | -174 ± 4 | 200 ± 4 |

* * *

From C#COCC(=C)C

| product | reaction energy (kJ/mol) | barrier (kJ/mol) |
|---|---|---|
| C=C(C)CC=C=O | -169 ± 1 | 79 ± 1 |
| C=C1C=C(C)CO1 | -208 ± 1 | 293 ± 1 |

* * *

From C#CC(Cl)(C=O)NPCN

| product | reaction energy (kJ/mol) | barrier (kJ/mol) |
|---|---|---|
| C#C/C(C=O)=N\PCN.Cl | 49 ± 3 | 83 ± 3 |
| C=C=C(Cl)C=O.N=PCN | 65 ± 3 | 163 ± 3 |
| C#CC(=C=O)NPCN.Cl | 82 ± 3 | 173 ± 3 |
| C=C=C(Cl)NPCN.[C-]#[O+] | -10 ± 3 | 206 ± 3 |
| C#CC1(Cl)COP(CN)N1 | -93 ± 3 | 246 ± 3 |

* * *

From CC/C(=N\N)C(C)OCF

| product | reaction energy (kJ/mol) | barrier (kJ/mol) |
|---|---|---|
| C/C=C(/CC)NN.O=CF | 38 ± 3 | 215 ± 3 |
| CC.CC(C#[N+][NH-])OCF | 192 ± 3 | 361 ± 3 |

* * *

From C=CC1OCNC1(C)C

| product | reaction energy (kJ/mol) | barrier (kJ/mol) |
|---|---|---|
| C=CC(O)C(C)(C)N=C | 37 ± 3 | 287 ± 3 |
| C/C=C/C(C)(C)NC=O | -72 ± 3 | 301 ± 3 |
| C=CC(OCN)C(=C)C | 67 ± 3 | 313 ± 3 |
| C/C=C/OCN=C(C)C | 43 ± 3 | 357 ± 3 |
| C.C=CC1OCN=C1C | 42 ± 3 | 358 ± 9 |
| C=CCOCN=C(C)C | 64 ± 3 | 420 ± 3 |